[1,3] shift of a group: 4 computed examples (gas phase, electronic energies; closed-shell steps only)

(reaction energy, barrier; kJ/mol)
- COC#CC(C)B(C)S → CC=C=C(OC)B(C)S: -67 ± 3, 64 ± 3
- C=C1OC1C#CC → CC#CC1CC1=O: -40 ± 1, 92 ± 8
- CN1OC(N)=CCC1=O → CN1C(=O)CC1C(N)=O: -198 ± 3, 110 ± 9
- FC1(F)CC1=C=S → FC(=S)C1=C(F)C1: 56 ± 2, 305 ± 2